Computed reactant, transition state and product (gas phase, electronic energies; ±2 kcal/mol)

C1=NC2=CC(=CO1)CS2 → C=C1C=[O+]C=NC([S-])=C1 (ring opening)

14
reactant, positions in Å
C 1.4 0.6 1.5
N 1.4 1.2 0.4
C 0.3 1.3 -0.4
C -1.0 1.0 0.1
C -0.8 -0.4 0.1
C -0.1 -1.1 1.0
O 0.5 -0.3 2.0
C -0.8 -0.8 -1.4
S 0.3 0.6 -2.0
H 2.2 0.8 2.2
H -1.8 1.4 -0.6
H 0.3 -2.1 0.9
H -1.8 -0.7 -1.9
H -0.4 -1.8 -1.6

14
transition state, 7.2 kcal/mol above the reactant
C 1.5 0.7 1.5
N 1.4 1.3 0.4
C 0.4 1.4 -0.4
C -0.9 1.0 -0.0
C -0.8 -0.5 0.0
C -0.0 -1.1 0.9
O 0.6 -0.4 1.9
C -0.9 -1.0 -1.3
S 0.4 0.9 -2.1
H 2.2 0.9 2.3
H -1.8 1.4 -0.6
H 0.2 -2.1 1.0
H -1.8 -0.7 -1.9
H -0.6 -2.0 -1.5

14
product, -28.3 kcal/mol relative to the reactant
C 1.5 0.7 1.3
N 1.1 1.7 0.6
C 0.6 1.5 -0.7
C -0.3 0.5 -1.0
C -0.6 -0.6 -0.2
C 0.3 -1.1 0.7
O 1.5 -0.6 0.9
C -1.9 -1.2 -0.3
S 1.1 2.6 -1.9
H 2.0 0.9 2.2
H -0.7 0.5 -2.0
H 0.1 -2.1 1.3
H -2.6 -0.9 -1.0
H -2.2 -2.1 0.3

Bond lengths, start to saddle to product (Å; atoms in order): C8–S9 1.92, 2.42, 5.13